Loss of hydrogen chloride, calculated (gas phase, electronic energies; products apart; closed-shell steps only; machine-learned potential)

barrier, reaction energy in eV
C=C(C)C(N)(N)Cl → C=C(C)C(=N)N.Cl: 2.33 ± 0.02, 0.23 ± 0.02
C[Si@@H](N)[C@@](O)(Cl)C1CC1 → C[SiH](N)C(=O)C1CC1.Cl: 0.84 ± 0.03, 0.53 ± 0.03
O=NC1(Cl)C=CCC1 → Cl.O=NC1=CCC=C1: 2.22 ± 0.09, 0.51 ± 0.09
C=NC(S)(Cl)NCC → C=NC(=S)NCC.Cl: 0.25 ± 0.02, -0.35 ± 0.02
C=C(OC)C(S)Cl → C=C(C=S)OC.Cl: 1.60 ± 0.02, 0.57 ± 0.02
CCC(Br)(CC)CCl → CCC1(Br)CCC1.Cl: 3.91 ± 0.03, 0.98 ± 0.02
NC1(Cl)OCCNO1 → Cl.N=C1OCCNO1: 0.60 ± 0.02, 0.74 ± 0.02
C=C(Br)/C(Cl)=N/CCO → C=C(Br)C1=NCCO1.Cl: 1.53 ± 0.03, -0.01 ± 0.03
CC[C@@](O)(Cl)[C@@H](C)Cl → CC/C(O)=C(\C)Cl.Cl: 1.62 ± 0.02, 0.74 ± 0.02